Computed reactions, easiest found (gas phase, electronic energies; products apart; machine-learned potential)

Reactant: C=CN(CCl)C(=C)[SiH3]
Product: C=C1[SiH2]CCN1CCl
Barrier: 52.2 ± 0.6 kcal/mol
Reaction energy: -22.5 ± 0.6 kcal/mol

Reactant: C=CN(CCl)C(=C)[SiH3]
Product: C=C1[SiH2]C(C)N1CCl
Barrier: 57.6 ± 2.1 kcal/mol
Reaction energy: -5.3 ± 0.6 kcal/mol

Reactant: C=CN(CCl)C(=C)[SiH3]
Product: C#C[SiH3].C/C=N\CCl
Barrier: 69.1 ± 0.6 kcal/mol
Reaction energy: +29.0 ± 0.6 kcal/mol

Reactant: C=CN(CCl)C(=C)[SiH3]
Product: C#C.C/C([SiH3])=N/CCl
Barrier: 73.1 ± 0.6 kcal/mol
Reaction energy: +39.3 ± 0.6 kcal/mol

Reactant: C=CN(CCl)C(=C)[SiH3]
Product: C/C=N/CCl.C=C=[SiH2]
Barrier: 76.8 ± 0.6 kcal/mol
Reaction energy: +48.4 ± 0.6 kcal/mol

Reactant: C=CN(CCl)C(=C)[SiH3]
Product: C#C.C/C([SiH3])=N\CCl
Barrier: 80.9 ± 0.6 kcal/mol
Reaction energy: +40.9 ± 0.6 kcal/mol

Reactant: CC(S)C(C)(C)C=S
Product: CC(C)=CS.CC=S
Barrier: 34.6 ± 0.6 kcal/mol
Reaction energy: +20.9 ± 0.6 kcal/mol

Reactant: CC(S)C(C)(C)C=S
Product: C[C@@H]1S[C@@H](S)C1(C)C
Barrier: 38.3 ± 0.6 kcal/mol
Reaction energy: -5.3 ± 0.6 kcal/mol

Reactant: CC(S)C(C)(C)C=S
Product: C=CS.CC(C)=CS
Barrier: 44.3 ± 0.6 kcal/mol
Reaction energy: +23.6 ± 0.6 kcal/mol

Reactant: CC(S)C(C)(C)C=S
Product: C[C-]1[SH+]SCC1(C)C
Barrier: 53.0 ± 0.6 kcal/mol
Reaction energy: +28.8 ± 0.6 kcal/mol

Reactant: CC(S)C(C)(C)C=S
Product: C=C(C)C(C)S.C=S
Barrier: 65.9 ± 2.1 kcal/mol
Reaction energy: +27.7 ± 0.6 kcal/mol

Reactant: CC(S)C(C)(C)C=S
Product: C.CC(C)(C=S)C=S
Barrier: 89.7 ± 2.1 kcal/mol
Reaction energy: +20.2 ± 0.6 kcal/mol